[3+2] cycloaddition: 9 computed examples (gas phase, electronic energies; relative to the pair in contact; machine-learned potential)

(barrier, reaction energy; kcal/mol)
O=CCF.[N-]=[N+]=[N-]>>FCC1N=N[N-]O1  25.2 ± 0.5  23.4 ± 0.5
N#CCF.[N-]=[N+]=[N-]>>FCc1nn[n-]n1  26.1 ± 0.5  -23.5 ± 0.6
Nc1ccc(CF)cc1.[N-]=[N+]=[N-]>>NC1=CC=C(CF)[C@@H]2N=N[N-][C@H]12  43.6 ± 0.8  31.2 ± 0.8
Nc1ccc(CF)cc1.[N-]=[N+]=[N-]>>N[C@@]12C=CC(CF)=C[C@@H]1N=N[N-]2  50.6 ± 0.9  36.6 ± 0.8
Nc1ccc(CF)cc1.[N-]=[N+]=[N-]>>NC1=C[C@@H]2[N-]N=N[C@]2(CF)C=C1  47.1 ± 0.8  36.2 ± 0.8
CC(=O)OC(=O)CC#N.O=[N+]=O>>CC(=O)OC(=O)Cc1n[o+]no1  40.8 ± 0.9  13.4 ± 0.8
O=CCF.[N-]=[N+]=[N-]>>FCC1[N-]N=NO1  26.6 ± 0.5  23.4 ± 0.5
N#CCF.[N-]=[N+]=[N-]>>FCc1nnn[n-]1  26.1 ± 0.5  -23.5 ± 0.6
FCc1ccc(C(F)(F)F)cc1.[N-]=[N+]=[N-]>>FCC1=CC=C(C(F)(F)F)[C@@H]2[N-]N=N[C@H]12  38.4 ± 1.1  29.1 ± 1.1